Loss of propene, calculated (electronic energies, gas phase; products apart; closed-shell steps only; ±2 kJ/mol)

(reaction energy; kJ/mol)
C#C/C(=N\CC)OC(C)C | C#CC(=O)NCC.C=CC | 26
[BH3-]/[O+]=C(/Cl)CCC=C | BOC(=C)Cl.C=CC | -39
CC(C)OC=C=N | C=CC.N=CC=O | -7
CC(C)C/C=C\S | C=CC.C=CCS | 113
CC(C)OC=C=N | C=CC.N=C=CO | 85
C#C/C(=N\CC)OC(C)C | C#C/C(O)=N\CC.C=CC | 77
C=CCB(C)CC(C)C | C=BCC(C)C.C=CC | 190
C/C(N)=C\CC(C)C | C=CC.C=CC(C)N | 129
COCN(S)C(C)C | C=CC.COCNS | 79
C=CCB(C)CC(C)C | C=CC.C=CCB(C)C | 94